Computed barriers and reaction energies (electronic energies, gas phase; relative to separate molecules; closed-shell steps only; machine-learned potential, ±0.8 kcal/mol)

reactant: C[C@@H]1S[C@@H:1]2NN12.OC(C#[CH:2])=[CH2:3]
product: C[C@@H]1S[C@:1]2([CH:2]=C=C(O)[CH3:3])NN12
bonds: broken C1-H4; formed C1-C2, H4-C3
barrier: 58.5 kcal/mol
reaction energy: -30.7 kcal/mol

reactant: C[C@@H]1S[C@@H:1]2NN12.OC(C#[CH:2])=[CH2:3]
product: C[C@@H]1S[C@:1]2([CH2:3]C(O)=C=[CH2:2])NN12
bonds: broken C1-H4; formed C1-C3, H4-C2
barrier: 59.1 kcal/mol
reaction energy: -29.7 kcal/mol